Loss of methanethiol, calculated (gas phase, no zero-point energy; products apart; closed-shell steps only)

(barrier, reaction energy; kJ/mol)
C=C/C(=C/C)C(=O)SC → C=CC(=C=O)C=C.CS: 228 ± 3, +150 ± 3
CSC(=N)/C=C\N → CS.N=C=CC=N: 234 ± 2, +168 ± 2
C=C(SC)/C(S)=C(\C)CC → C=C=C(S)C(=C)CC.CS: 264 ± 3, +158 ± 3
CSC1CSC(=O)C1 → CS.O=C1C=CCS1: 286 ± 2, +78 ± 2
CCC(C)(CS)SC → C=C(CC)CS.CS: 286 ± 2, +94 ± 2
CSC1CCC(=S)O1 → CS.S=C1CC=CO1: 303 ± 9, +106 ± 2
CS[C@H](C)[C@H](C)O → CCC(C)=O.CS: 307 ± 2, +31 ± 2
CS[C@H](C)[C@H](C)O → C=CC(C)O.CS: 316 ± 2, +103 ± 2
CS[C@H](C)[C@H](C)O → C/C=C(/C)O.CS: 318 ± 9, +75 ± 2
N=C(CS)CCl → CS.N#CCCl: 419 ± 2, +54 ± 2